Calculated reactions (gas phase, electronic energies; closed-shell steps only; ±0.6 kcal/mol)

O=C(F)C1=C[CH2:1][CH2:2][CH2:3][O:4]1 → O=C(F)C(C=[CH2:1])=[O:4].[CH2:2]=[CH2:3] (retro-[4+2] cycloaddition): broken C1-C2, C3-O4; Ea = 55 kcal/mol

O=C(F)C1=[CH:1]C[CH2:2][CH2:3][O:4]1 → O=C(F)C([CH2:1]C[CH:2]=[CH2:3])=[O:4] (rearrangement): broken C2-H5, C3-O4; formed C1-H5; Ea = 73 kcal/mol

O=C(F)C1=CC[CH2:1][CH2:2][O:3]1 → O=C(F)/C(=C/C[CH:1]=[CH2:2])[OH:3] (rearrangement): broken C1-H4, C2-O3; formed O3-H4; Ea = 78 kcal/mol

FC(C1=C[CH2:2]CCO1)=[O:1] → F/C(=C1/C=[CH:2]CCO1)[OH:1] ([1,5] hydrogen shift): broken C2-H3; formed O1-H3; Ea = 88 kcal/mol